Calculated barriers for different R in [R]NC(=S)NC(C)(C)C ([1,3] hydrogen shift) (electronic energies, gas phase; closed-shell steps only; lowest routes found; from a machine-learned potential, ±0.6 kcal/mol)

R = mercapto: CC(C)(C)NC(=S)NS → CC(C)(C)/N=C(\[S-])[NH2+]S

| R | barrier relative to R = H (kcal/mol) | reaction energy (kcal/mol) |
|---|---|---|
| amino | -1.2 | +25.5 |
| H | 0.0 | +27.4 |
| methoxymethyl | +0.1 | +26.0 |
| mercapto | +2.7 | +31.0 |
| 2-oxopropyl | +3.0 | +26.1 |
(R = H: 44.2 kcal/mol)